Isomers by computed energy, eV (gas phase, no zero-point energy; best shapes found; from a machine-learned potential, ±0.03 eV)

CCC(=C=S)SC(C)=O  0.00
CCC(=S)C(=S)C(C)=O  0.09
C=C(O)SC(=C=S)CC  0.80
CCC#CSOC(C)=S  1.62

CC1=N[C@@H](C)[Si@H]1C  0.00
C=C1N[C@@H](C)[Si@H]1C  0.25
C=CN1[C@@H](C)[Si@H]1C  0.41
C/C=[N+]1/C(C)[Si-]1C  0.93
C/C=N/C(C)=[SiH]\C  0.94

C=C(C=O)C/N=C\C(=O)O  0.00
C=NCC(=C=O)CC(=O)O  0.04
O=C=C1CN=CC(O)(O)C1  0.22
O=C=C1CN[C@@H]2O[C@]2(O)C1  0.77

CC1(C)CC(/C(O)=[BH-]\S)=[S+]N1  0.00
CC1(C)CC(=S)C2([NH2+]1)O[BH-]2S  0.08
CC(C)(N)CC(=S)C(=O)BS  0.24
CC(C)(N)CC(=S)C1(O)BS1  0.70
CC(C)(N)CC12[SH+][B-]1(S)C2=O  1.16

CCC(B(C)Br)=C(C)C  0.00
CCC(CBBr)=C(C)C  0.50
CCC(BCBr)=C(C)C  1.37

CC1=C[C@@H](C)[C@](O)(F)C1=N  0.00
CC1=CC(C)=C(N)C1(O)F  0.31
C=C1C=C(C)[C@@H](N)[C@]1(O)F  0.31
CC1=CC(C)=C(O)C1(N)F  0.49
CC1=CC(C)(F)C(O)=C1N  0.55
CC1=CC(C)=C(F)C1(N)O  0.74
CC1=CC(C)(O)C(F)=C1N  0.75
CC1=C[C@@H](C)[C@@]([O-])(F)C1=[NH2+]  1.06

CCOC(F)(CN)ON  0.00
CCOC(N)(F)CON  0.14
CCOC(N)(CF)ON  0.18

Cn1[c-][n+](C)cc1C#N  0.00
[C-]#[N+]C(C)/C(C#N)=N/C  0.51
C[n+]1[c-]n2c(c1)[C]NC2  1.70
CN1[C][NH+](C)[C-]=C1C#N  3.09

N/C=C/C/C=C/OC(O)Br  0.00
N/C=C/C/C=C(\Br)OCO  0.13
NC/C=C/C=C(\Br)OCO  0.21
[NH3+]/C=[C-]/C/C=C(\Br)OCO  3.09

C=N[C@@H](C)[C@@H](CC)SC  0.00
C=CC(CC)(NC)SC  0.27
CC[C@@]1(SC)[C@H](C)N1C  0.54